Calculated start, saddle point and product (gas phase, electronic energies; ±0.5 kcal/mol)

O=C(O)CCS.[Cl-] → O=C(O)CCCl.[SH-] (substitution at carbon)

Start (Å)
C 0.9 -0.3 0.8
S 0.7 -2.0 1.2
C -0.3 0.4 0.3
C -0.8 -0.1 -1.1
O -0.1 -0.8 -1.8
O -2.0 0.3 -1.4
H 1.3 0.2 1.7
H 1.7 -0.2 0.0
H 0.5 -2.5 0.0
H -1.2 0.3 1.0
H -0.1 1.5 0.2
H -2.1 -0.0 -2.3
Cl 1.3 3.1 1.3

Saddle point (Å), 35.2 kcal/mol above the start
C 1.0 0.2 0.8
S 0.6 -2.3 1.3
C -0.4 0.5 0.4
C -0.7 0.1 -1.0
O 0.0 -0.3 -1.9
O -2.0 0.4 -1.3
H 1.3 0.2 1.8
H 1.7 -0.3 0.1
H 0.5 -2.6 0.0
H -1.1 -0.1 1.0
H -0.7 1.5 0.5
H -2.1 0.1 -2.3
Cl 1.8 2.2 0.4

Product (Å), +21.6 kcal/mol from the start
C 1.2 0.4 0.5
S -0.2 -2.3 2.3
C -0.3 0.4 0.2
C -0.6 0.4 -1.3
O 0.1 0.1 -2.2
O -1.9 0.8 -1.5
H 1.4 0.2 1.5
H 1.7 -0.3 -0.2
H 0.1 -3.1 1.3
H -0.7 -0.6 0.6
H -0.8 1.2 0.7
H -2.0 0.7 -2.5
Cl 1.9 2.1 0.2

Bond lengths, start to saddle to product (Å; atoms in order): C1-S2 1.82, 2.56, 3.57; C1-Cl13 3.45, 2.23, 1.81